Isomers by computed energy, kJ/mol (electronic energies, gas phase; best shapes found; from a machine-learned potential)

CC(C)N(C)C(=O)NC(=S)S < CC(C)N(C)/C(O)=N/C(=S)S < CC(C)N(C)C(=O)N=C(S)S
0, 12 ± 3, 31 ± 3

[O-]NCc1ccco1 < [O-]/C=C\C=C1/CNO1 < ONCc1[c-]cco1 < O[N-]Cc1ccco1 < C=C1OC=CC1O[NH-] < C1=C2CNOC([CH-]1)O2
0, 12 ± 3, 23 ± 2, 39 ± 2, 128 ± 2, 150 ± 2

CC[C@@]1(C(=N)SC)CS[Si@H]1C < CCC(C=S)([SiH2]C)C(=N)SC < CC/C(=C\[S-])[SiH](C)[S+](C)C=N
0, 115 ± 3, 219 ± 3

C/C=C1/[NH2+]CC([S-])=C1CC < CC=C=C(CC)C(=S)CN < C=CC1=C(CC)C1(S)CN
0, 17 ± 3, 91 ± 3

CCC1=C(C=O)CCO1 < O=C1CCC(O)C12CC2 < OC1CCC2=C1CCO2 < O=CCCC1=CCCO1
0, 9 ± 2, 29 ± 2, 35 ± 2

CC[C@H]1S[C@@H](C)O[C@H]1C < C[C@H]1[C@@H](S)[C@H](C)O[C@@H]1C < C=CO[C@@H](C)[C@H](S)CC
0, 7 ± 3, 87 ± 3